Computed reactions, easiest found (gas phase, electronic energies; relative to the pair in contact; products in contact; from a machine-learned potential, ±3 kJ/mol)

From C=CC=N.C=[N+]([O-])[O-]
1. [NH-]/C=C\CC[N+](=O)[O-]; barrier 34 kJ/mol, energy change -28 kJ/mol  (addition)
2. [CH]N([O-])OC(C)C=N; barrier 217 kJ/mol, energy change 113 kJ/mol  (addition)

From C=[N+]([O-])[O-].CC(C)C=C=O
1. C=[N+]([O-])O/C([O-])=C\C(C)C; barrier 13 kJ/mol, energy change -10 kJ/mol  (addition)
2. CC(C)C#C[O-].C[N+](=O)[O-]; barrier 58 kJ/mol, energy change 19 kJ/mol  (hydrogen transfer between molecules)